Computed activation energies (gas phase, no zero-point energy; closed-shell steps only)

Reactions of C#CCC/N=C(/CC(F)(F)F)OC
* C#CCCN/C(=C\C(F)(F)F)OC, Ea = 2.42 ± 0.04 eV  ([1,3] hydrogen shift)
* C#CC=C.COC(=N)CC(F)(F)F, Ea = 2.74 ± 0.04 eV
* C.C#CC/C=N/C(=O)CC(F)(F)F, Ea = 2.88 ± 0.04 eV  (loss of methane)
* C#CCCN=C=CC(F)(F)F.CO, Ea = 3.12 ± 0.04 eV  (loss of methanol)

Reactions of COCC/N=C(/CC1CC1)OC
* C=O.COCC/N=C/CC1CC1, Ea = 3.58 ± 0.04 eV  (loss of formaldehyde)

Reactions of C=C1C(O)=CC1(C)O
* C=C=C(O)/C=C(/C)O, Ea = 1.98 ± 0.01 eV  (ring opening)
* C[C@@]1(O)[C@H]2C(=O)[C@@]21C, Ea = 2.70 ± 0.02 eV
* CC1=C(O)[C@H]2O[C@@]12C, Ea = 2.77 ± 0.01 eV
* C=C(O)C(=C)C(C)=O, Ea = 3.03 ± 0.02 eV
* C=CC(C)(O)C=C=O, Ea = 3.40 ± 0.02 eV
* CC1=CC(O)=C1CO, Ea = 3.73 ± 0.02 eV  ([1,5] shift of a group)

Reactions of CCC/N=C(/CC(F)(F)F)OC
* CCCN/C(=C/C(F)(F)F)OC, Ea = 2.57 ± 0.04 eV  ([1,3] hydrogen shift)
* C=C.C=NC(CC(F)(F)F)OC, Ea = 2.75 ± 0.04 eV  (loss of ethylene)
* C.CC/C=N/C(=O)CC(F)(F)F, Ea = 2.82 ± 0.04 eV  (loss of methane)
* C=CC.COC(=N)CC(F)(F)F, Ea = 3.23 ± 0.04 eV  (loss of propene)